Computed reactions, easiest found (electronic energies, gas phase; relative to separate molecules; closed-shell steps only)

CC(=O)/C=C/O.CN(C)C
→ [CH2-][N+](C)(C)C(O)/C=C(\C)O: barrier 66 ± 1 kcal/mol; reaction energy 50 ± 1 kcal/mol
→ CO/C(C)=C\C(O)N(C)C: barrier 69 ± 1 kcal/mol; reaction energy 2 ± 1 kcal/mol

C[C@@]12CC=C(C1)O[C@H]2O
→ C[C@]12CC(=O)[C@H](C1)[C@@H]2O: barrier 21 ± 2 kcal/mol; reaction energy -58 ± 1 kcal/mol
→ C[C@]12CC(=O)[C@H](C1)[C@H]2O: barrier 21 ± 1 kcal/mol; reaction energy -62 ± 1 kcal/mol

CC(=O)/C=C/c1ccc(F)cc1.CCO
→ C/C(O)=C/C(CCO)c1ccc(F)cc1: barrier 50 ± 1 kcal/mol; reaction energy -6 ± 1 kcal/mol